O=CCS(=O)(=O)Cl with 8 partners: lowest computed barriers found (electronic energies, gas phase; reactants and products apart; closed-shell steps only; machine-learned potential, ±0.7 kcal/mol)

| partner | products | barrier (kcal/mol) | reaction energy (kcal/mol) |
|---|---|---|---|
| acetic acid | CC(=O)OC(O)CS(=O)(=O)Cl | 7.3 | -14.9 |
| hydroxylamine | O=S(=O)(Cl)CC(O)NO | 21.3 | -19.7 |
| ethanol | CCOC(O)CS(=O)(=O)Cl | 29.6 | -16.4 |
| hydrogen chloride | O=S(=O)(Cl)CC(O)Cl | 32.3 | -12.0 |
| phenol | O=S(=O)(Cl)C[C@H]1O[C@@H]2C=C[C@@]1(O)C=C2 | 37.2 | 19.8 |
| water | Cl.O=CCS(=O)(=O)O | 41.9 | -8.6 |
| 1-methoxybutadiene | COC1C=CCOS1(=O)(Cl)CC=O | 62.7 | 36.5 |
| trimethylphosphine | CP(C)CS(=O)(O)(Cl)CC=O | 85.8 | 25.9 |